Calculated reactions, lowest barriers found (gas phase, no zero-point energy; relative to separate molecules)

Reactant: CPC1(N)CC(F)=C=NC1=O
Product: C=C(F)C#[N+]/C([O-])=C(/N)PC
Barrier: 141 ± 9 kJ/mol
Reaction energy: 41 ± 9 kJ/mol

Reactant: CPC1(N)CC(F)=C=NC1=O
Product: CP1[C@@]2(F)C=NC(=O)[C@]1(N)C2
Barrier: 187 ± 9 kJ/mol
Reaction energy: -210 ± 3 kJ/mol

Reactant: CC(=S)P1CC1.CSC(=N)N=O
Product: C=C(SNC(N=O)SC)P1CC1
Barrier: 127 ± 4 kJ/mol
Reaction energy: -11 ± 4 kJ/mol